Computed reactions and barriers (gas phase, electronic energies; products apart; machine-learned potential, ±0.03 eV)

reactant: [C-]#[N+:4][C:1](C)(C=[C:3]=O)C[OH:2]
product: C[C:1]1=C[C:3](=O)[O:2]C1.[C-]#[NH+:4]
bonds: broken C1–N4, O2–H5; formed O2–C3, N4–H5
barrier: 1.38 eV
reaction energy: -0.63 eV

reactant: [C-]#[N+]C(C)(C[OH:1])[CH:2]=[C:3]=O
product: [C-]#[N+]C1(C)C[O:1][C:3](=O)[CH2:2]1
bonds: broken O1–H4; formed O1–C3, C2–H4
barrier: 2.13 eV
reaction energy: -1.33 eV

reactant: [C-]#[N+][C:1](C)(C=[C:4]=O)[CH2:2][OH:3]
product: [C-]#[N+]/[C:1](C)=C\[CH:4]=O.[CH2:2]=[O:3]
bonds: broken C1–C2, O3–H5; formed C4–H5
barrier: 2.72 eV
reaction energy: 0.77 eV

reactant: O=C=C[C:2](CO)([N+]#[C-:3])[CH3:1]
product: O=C=C[C:2]1(CO)N=[C:3]1[CH3:1]
bonds: broken C1–C2; formed C1–C3, C2–C3
barrier: 3.45 eV
reaction energy: 0.55 eV